Lowest calculated barriers found (gas phase, no zero-point energy; products apart; closed-shell steps only; from a machine-learned potential)

Reactions of S/C=C1\C=NCC1
  S=CC1C=NCC1   activation energy 57 ± 1 kcal/mol, reaction energy 3 ± 1 kcal/mol
  S=CC1=CNCC1   activation energy 65 ± 1 kcal/mol, reaction energy -4 ± 1 kcal/mol
  S/C=C1\[C]NCC1   activation energy 76 ± 1 kcal/mol, reaction energy 29 ± 1 kcal/mol
  SCC1=CN=CC1   activation energy 77 ± 1 kcal/mol, reaction energy -1 ± 1 kcal/mol

---

Reactions of CC(=N)CN1CC1[SiH3]
  CC(=N)C[NH+]1CC1[SiH2-]   activation energy 54 ± 1 kcal/mol, reaction energy 41 ± 1 kcal/mol
  C=CN([SiH3])CC(C)=N   activation energy 56 ± 2 kcal/mol, reaction energy -27 ± 1 kcal/mol

---

Reactions of COSOC(C)C
  CC(C)=O.COS   activation energy 56 ± 1 kcal/mol, reaction energy 5 ± 1 kcal/mol
  CC1CSO1.CO   activation energy 86 ± 1 kcal/mol, reaction energy 21 ± 1 kcal/mol

---

Reactions of CCC1(C#N)CCCO1
  C/C=C(\C#N)CCCO   activation energy 70 ± 1 kcal/mol, reaction energy 7 ± 1 kcal/mol
  C=C.N=C=C1CCCO1   activation energy 74 ± 1 kcal/mol, reaction energy 60 ± 1 kcal/mol
  CCC(=C=N)CCC=O   activation energy 74 ± 1 kcal/mol, reaction energy 25 ± 1 kcal/mol
  CC/C(C#N)=C/CCO   activation energy 84 ± 1 kcal/mol, reaction energy 7 ± 1 kcal/mol
  N=C1CCC12CCCO2   activation energy 104 ± 1 kcal/mol, reaction energy 21 ± 1 kcal/mol